Lowest calculated barriers found (electronic energies, gas phase; reactants and products apart; closed-shell steps only; machine-learned potential)

reaction, reaction energy, barrier (kcal/mol)
C/C(S)=C\C#N.CC1=C(F)C1F>>CC(=S)[C@@H](C#N)[C@@]1(F)[C@H](C)[C@H]1F  -39 ± 1  23 ± 1
C/C(S)=C\C#N.CC1=C(F)C1F>>CC(=S)[C@@H](C#N)C1(C)[C@H](F)[C@H]1F  -37 ± 1  23 ± 1
C/C(S)=C\C#N.CC1=C(F)C1F>>C[C@@]12[C@H](F)[C@]1(F)N=C=C[C@@]2(C)S  4 ± 1  43 ± 1
C[C@@H]([BH2-][O+]1C[C@]1(C)Cl)/N=C\F>>C[C@H](Cl)COB[C@H](C)/N=C\F  -61 ± 1  37 ± 1
C[C@@H]([BH2-][O+]1C[C@]1(C)Cl)/N=C\F>>CC(BOC(C)(C)Cl)/N=C\F  -65 ± 1  43 ± 1
CC1=[N+]=C(C)[C@@H]2[BH2-][C@H]12>>CC1=N[C@@H](C)[C@@H]2B[C@H]12  20 ± 1  31 ± 1
CCC(C)(C)C(C)C(=O)O>>CC=C(C)C.CC=C(O)O  46 ± 1  66 ± 1
CCC(C)(C)C(C)C(=O)O>>CCC(C)(C)C(C)=C(O)O  29 ± 1  78 ± 1
CCC(C)(C)C(C)C(=O)O>>CCC(C)(C)C(C)=C=O.O  36 ± 1  80 ± 1
CCC(C)(C)C(C)C(=O)O>>CC1C(C)(C)CCC1(O)O  7 ± 1  82 ± 1
CCC(C)(C)C(C)C(=O)O>>CC=C(C)C.CCC(=O)O  20 ± 1  96 ± 1
C[C@@H]1OC2=C[C@@H](C2)S1>>CC=S.O=C1C=CC1  -28 ± 1  7 ± 1
C[C@@H]1OC2=C[C@@H](C2)S1>>C=C1C=CSC(C)O1  -64 ± 1  27 ± 1
C[N+]1=C(S)C(F)C[BH2-]1>>BN(C)C(=S)C=C.F  9 ± 1  29 ± 1
C[N+]1=C(S)C(F)C[BH2-]1>>CN1BC[C@@H](F)[C@H]1S  -21 ± 1  45 ± 1
C[N+]1=C(S)C(F)C[BH2-]1>>C=[N+]1[BH2-]CC(F)C1=S.[H][H]  45 ± 1  62 ± 1
C[N+]1=C(S)C(F)C[BH2-]1>>C.FC1CBN=C1S  5 ± 1  93 ± 1
C=C1NNCCC1=O>>CC(=N)C(=O)CC=N  -19 ± 1  52 ± 1
C=C1NNCCC1=O>>C=NNC(=C)C(=C)O  18 ± 1  54 ± 1
C=C1NNCCC1=O>>CC1=NNCCC1=O  -17 ± 1  58 ± 1
C=C1NNCCC1=O>>C=C=C(O)CCN=N  35 ± 1  64 ± 1
C=C1NNCCC1=O>>C=C1NNCC=C1O  7 ± 1  72 ± 1
C=C1NNCCC1=O>>CC12NN1CCC2=O  1 ± 1  79 ± 1
C=C1NNCCC1=O>>C=NNC(=C)C(C)=O  3 ± 1  79 ± 2
N/C=C/[SiH3]>>N=CC[SiH3]  1 ± 1  65 ± 1
N/C=C/[SiH3]>>C#C[SiH3].N  28 ± 1  72 ± 1
N/C=C/[SiH3]>>N=CC=[SiH2].[H][H]  53 ± 1  86 ± 1
N/C=C/[SiH3]>>NC1=C[SiH2]1.[H][H]  48 ± 1  95 ± 1